Isomers by computed energy, kJ/mol (gas phase, electronic energies; best shapes found; from a machine-learned potential, ±3 kJ/mol)

O=C=C1C(=O)C2(F)CCN12  0
O=C(C#CO)C1(F)CC=N1  75
O=C1C2=NCCC1(F)C2=O  98